[1,4] hydrogen shift, calculated barrier and reaction energy (gas phase, no zero-point energy; closed-shell steps only)

barrier, reaction energy in kcal/mol
CC(=O)C(=S)NN | C/C(O)=C(\[S-])N=[NH2+] | 24.3 ± 0.5 | +19.3 ± 0.5
CC(=C=O)NC(C)C | CC(C)=[NH+]/C(C)=C/[O-] | 30.1 ± 0.6 | +5.0 ± 0.6
C/C([BH2-]O)=[NH+]/S | C=C([BH2-][OH2+])NS | 33.5 ± 0.4 | +16.1 ± 0.4
CC(N)C(=O)N=O | CC(=[NH2+])/C([O-])=N\O | 35.2 ± 2.1 | -2.7 ± 2.1
CNC(=C=O)C(C)N | C=[NH+]/C(=C/[O-])C(C)N | 36.0 ± 0.6 | +6.2 ± 0.6
C=C(C)CN(C)C#CN | C=C(C)/C=[N+](C)/[C-]=C/N | 46.6 ± 0.6 | +18.2 ± 0.7
CC([BH2-][N+]1=CP(C)C1Cl)=C=N | CC([BH2-]N1C=P(C)=C1Cl)C#[NH+] | 48.8 ± 0.8 | +36.4 ± 0.8
NC1C=CN=C=C1F | Nc1cc[nH+][c-]c1F | 52.4 ± 0.6 | -48.3 ± 0.6
C=C1C(=O)C[BH2-]/[N+]1=C\C | C/C=[N+]1\BCC([O-])=C1C | 59.5 ± 0.6 | -1.8 ± 0.6
N/N=C1\SCOCC1O | N=N[C-]1[SH+]COCC1O | 64.2 ± 0.6 | +57.8 ± 0.6
C/C=C1/N=CCN1C | C=[N+]1CC[N-]/C1=C/C | 68.8 ± 2.1 | +49.1 ± 2.1
COC1=C(C)CC=C1F | C=[O+][C-]1C(F)=CCC1C | 80.7 ± 2.1 | +46.7 ± 2.1